Isomers by computed energy, kcal/mol (gas phase, electronic energies; best shapes found; from a machine-learned potential, ±0.6 kcal/mol)

| isomer | energy |
|---|---|
| CC1CCNC1=O | 0 |
| CC1NCCC1=O | 19 |
| CC1CCN=CO1 | 22 |
| CC1(O)C=NCC1 | 25 |
| CC1=CCNC1O | 27 |
| C=C1CCNC1O | 32 |
| C[C@@]12CCN[C@@H]1O2 | 37 |
| CC(=O)C1CCN1 | 39 |

| isomer | energy |
|---|---|
| CCC1(F)CCCC1 | 0 |
| C=CC(F)(CC)CC | 17 |
| CC[C@@]1(F)CC[C@H]1C | 17 |
| CC[C@@]1(F)CC[C@@H]1C | 18 |
| CCC(=CCF)CC | 22 |

| isomer | energy |
|---|---|
| C[C@@H]1CO[C@](C)(N)C[C@H]1S | 0 |
| CC(=N)OC[C@@H](C)[C@@H](C)S | 7 |
| CC(=N)C[C@@H](S)[C@H](C)CO | 12 |
| C/C(N)=C/[C@@H](S)[C@H](C)CO | 15 |
| C=C(N)C[C@@H](S)[C@H](C)CO | 16 |

| isomer | energy |
|---|---|
| C=C(CC)C(=N)SC | 0 |
| C=CCCC(=N)SC | 3 |
| C=C1CCC1(N)SC | 13 |
| CS[C@@]12CC[C@]1(C)N2 | 24 |